Isomers, calculated energies in kJ/mol (electronic energies, gas phase; best shapes found)

| isomer | energy |
|---|---|
| CBOCSC | 0 |
| BOC(C)SC | 36 ± 2 |
| C[BH2-]O/C=[S+]\C | 150 ± 2 |

| isomer | energy |
|---|---|
| C[C@@H]1[C@@H](O)CO[C@]1(O)C(O)=S | 0 |
| CO[C@](O)(C(=O)S)[C@H](C)C=O | 24 ± 3 |
| CO[C@](O)(C(O)=S)[C@H](C)C=O | 44 ± 3 |
| CCC(O)(OC)C(=S)OC=O | 46 ± 3 |

| isomer | energy |
|---|---|
| O=C(F)CF | 0 |
| O=CC(F)F | 57 ± 1 |
| F[C@H]1O[C@H]1F | 130 ± 1 |

| isomer | energy |
|---|---|
| C=C1C(CF)COP1N | 0 |
| NP1OC[C@H]2C[C@]21CF | 14 ± 3 |
| C=C(CF)C(=C)P(N)O | 37 ± 3 |
| C=CC(CF)COP=N | 65 ± 3 |
| C/C(=P\N)C(C=O)CF | 100 ± 3 |
| C=C(PN)C(C=O)CF | 121 ± 3 |
| C=C(P=N)C(CO)CF | 145 ± 3 |

| isomer | energy |
|---|---|
| O=CNCCCCF | 0 |
| FCOC1CCCN1 | 51 ± 2 |
| CCC/N=C/OCF | 78 ± 2 |
| CCC/N=C\OCF | 87 ± 2 |
| C=NC(CC)OCF | 109 ± 2 |
| FCOC1C[CH-]C[NH2+]1 | 377 ± 2 |

| isomer | energy |
|---|---|
| CC(Cl)(C=N)C(=O)F | 0 |
| O=C(F)C1(CCl)CN1 | 47 ± 2 |
| O=C(F)C1(Cl)CNC1 | 66 ± 2 |
| C=NC/C(Cl)=C(\O)F | 109 ± 2 |
| C=[NH+]C/C(Cl)=C(/[O-])F | 175 ± 2 |